Isomers, calculated energies in kJ/mol (gas phase, electronic energies; best shapes found; machine-learned potential, ±2 kJ/mol)

| isomer | energy |
|---|---|
| CC1COC(F)=CN1 | 0 |
| C[C@@H]1CO[C@]1(F)C=N | 28 |
| C/C=N\C=C(\F)OC | 63 |
| C=CCO/C(F)=C\N | 76 |